Computed activation energies (electronic energies, gas phase; machine-learned potential, ±2 kJ/mol)

CCC[C@H]1C[C@]1(F)S

| product | barrier (kJ/mol) | kind |
|---|---|---|
| CCCC1CC1=S.F | 218 | loss of hydrogen fluoride |
| CCCCCC(F)=S | 240 |  |
| CCCC(C)C(F)=S | 246 |  |
| CCCC1C=C1S.F | 298 | loss of hydrogen fluoride |
| CCC[C@]1(F)C[C@H]1S | 420 |  |

* * *

CCC(C)C#CN=O

| product | barrier (kJ/mol) | kind |
|---|---|---|
| CC/C(C)=C/C#[N+][O-] | 153 | [1,2] hydrogen shift |
| CC[C@H]1C[C@H]1C#[N+][O-] | 180 |  |
| CCC1CC1=C=NO | 269 |  |